Computed reactant, transition state and product (electronic energies, gas phase; ±0.6 kcal/mol)

CC[C@@H](C)C(=O)[C@@H](C)N → CC[C@@H](C)[C@@]1(O)N[C@@H]1C

Reactant (Å):
C 2.171 -1.747 1.055
C 0.750 -1.455 0.593
C 0.652 -0.226 -0.327
C 1.323 -0.457 -1.673
C -0.821 0.090 -0.497
O -1.475 -0.362 -1.412
C -1.463 1.006 0.543
C -1.162 2.448 0.141
N -2.898 0.834 0.677
H 2.823 -1.993 0.217
H 2.595 -0.884 1.570
H 2.186 -2.590 1.743
H 0.116 -1.305 1.471
H 0.343 -2.314 0.056
H 1.120 0.616 0.192
H 1.213 0.413 -2.318
H 2.385 -0.660 -1.553
H 0.856 -1.302 -2.176
H -0.997 0.808 1.512
H -0.095 2.619 0.004
H -1.667 2.678 -0.798
H -1.534 3.124 0.907
H -3.099 -0.095 1.027
H -3.308 0.862 -0.250

Transition state (Å), 65 kcal/mol above it:
C 1.854 -2.044 1.139
C 0.536 -1.414 0.713
C 0.727 -0.236 -0.267
C 1.321 -0.678 -1.599
C -0.589 0.436 -0.445
O -1.298 0.133 -1.494
C -1.218 1.342 0.541
C -1.406 2.764 0.043
N -2.482 0.625 0.594
H 2.386 -2.479 0.296
H 2.504 -1.303 1.604
H 1.678 -2.836 1.863
H 0.002 -1.058 1.595
H -0.108 -2.154 0.231
H 1.389 0.487 0.221
H 1.386 0.155 -2.295
H 2.323 -1.074 -1.450
H 0.704 -1.450 -2.055
H -0.626 1.338 1.462
H -0.455 3.271 -0.137
H -1.984 2.755 -0.881
H -1.973 3.317 0.791
H -2.432 -0.123 1.280
H -2.224 0.330 -1.041

Product (Å), at 20 kcal/mol:
C 1.318 -2.691 0.909
C 0.150 -1.809 0.490
C 0.562 -0.381 0.131
C 1.475 -0.331 -1.091
C -0.657 0.479 -0.095
O -1.387 0.065 -1.211
C -0.662 1.903 0.309
C -1.423 2.959 -0.433
N -1.480 0.885 1.027
H 2.026 -2.831 0.095
H 1.860 -2.253 1.749
H 0.971 -3.677 1.215
H -0.584 -1.772 1.300
H -0.360 -2.246 -0.369
H 1.095 0.054 0.984
H 1.711 0.700 -1.356
H 2.409 -0.855 -0.905
H 0.981 -0.795 -1.945
H 0.225 2.246 0.830
H -0.761 3.505 -1.105
H -2.217 2.516 -1.030
H -1.870 3.667 0.261
H -1.052 0.623 1.908
H -2.312 0.145 -0.964

Bond lengths, start to saddle to product (Å; atoms in order): N9–H24 1.01, 1.68, 2.28; C5–N9 2.50, 2.17, 1.45; O6–H24 2.49, 1.05, 0.96


C=C=C(C#CF)OCC → C=C=C=C=CF.CC=O (loss of acetaldehyde)

Reactant (Å):
C -2.280 -0.118 -2.077
C -1.452 -0.301 -1.085
C -0.656 -0.531 -0.062
C 0.216 -1.670 -0.035
C 0.962 -2.609 -0.006
F 1.741 -3.622 0.014
O -0.693 0.288 1.040
C 0.588 0.673 1.548
C 1.331 1.580 0.593
H -1.987 0.447 -2.953
H -3.283 -0.523 -2.052
H 0.361 1.183 2.479
H 1.173 -0.220 1.775
H 1.560 1.064 -0.339
H 0.735 2.462 0.365
H 2.270 1.899 1.042

Transition state (Å), 41 kcal/mol above it:
C -2.541 0.145 -2.050
C -1.631 -0.234 -1.193
C -0.745 -0.636 -0.319
C 0.100 -1.766 -0.278
C 1.067 -1.827 0.583
F 2.046 -2.692 0.805
O -0.655 0.228 0.911
C 0.518 0.562 1.381
C 1.479 1.318 0.528
H -2.286 0.764 -2.901
H -3.574 -0.157 -1.936
H 0.530 0.656 2.461
H 1.147 -0.907 1.327
H 1.536 0.867 -0.462
H 1.131 2.347 0.415
H 2.468 1.330 0.977

Product (Å), at -11 kcal/mol:
C -1.341 -0.428 -3.588
C -0.883 -0.860 -2.433
C -0.455 -1.294 -1.311
C -0.021 -1.725 -0.191
C 0.398 -2.124 0.987
F 1.137 -3.239 1.123
O 0.246 0.464 3.005
C 0.714 1.467 2.519
C 0.613 1.830 1.071
H -0.762 0.252 -4.200
H -2.307 -0.746 -3.956
H 1.261 2.182 3.157
H 0.204 -1.609 1.916
H 0.113 1.050 0.503
H 0.061 2.768 0.980
H 1.610 2.009 0.666

Bond lengths, start to saddle to product (Å; atoms in order): C3–O7 1.37, 1.51, 4.71; C8–H13 1.09, 1.60, 3.18; C5–H13 2.99, 1.19, 1.08


C/C=C/C(C)(Cl)NS → C/C=C/C(C)=N\S.Cl (loss of hydrogen chloride)

Reactant (Å):
C 2.629 0.877 0.592
C 1.187 0.846 0.201
C 0.365 -0.161 0.487
C -1.082 -0.216 0.114
C -1.588 0.954 -0.703
Cl -2.015 -0.154 1.729
N -1.394 -1.424 -0.593
S -1.073 -2.923 0.160
H 3.265 1.037 -0.279
H 2.928 -0.053 1.071
H 2.821 1.698 1.285
H 0.814 1.711 -0.334
H 0.728 -1.023 1.034
H -1.437 1.886 -0.168
H -1.062 0.985 -1.656
H -2.654 0.838 -0.887
H -2.347 -1.410 -0.927
H -0.085 -3.306 -0.661

Transition state (Å), 20 kcal/mol above it:
C 2.685 0.930 0.690
C 1.307 0.850 0.140
C 0.546 -0.255 0.190
C -0.797 -0.282 -0.329
C -1.451 0.935 -0.885
Cl -2.763 -0.273 1.834
N -1.472 -1.397 -0.396
S -1.104 -2.820 0.493
H 3.396 1.171 -0.100
H 2.982 -0.004 1.162
H 2.745 1.732 1.427
H 0.910 1.749 -0.317
H 0.917 -1.158 0.654
H -1.449 1.709 -0.123
H -0.906 1.279 -1.765
H -2.484 0.729 -1.145
H -2.474 -1.265 -0.501
H -0.588 -3.466 -0.565

Product (Å), at 2 kcal/mol:
C 2.992 0.670 -0.068
C 1.510 0.703 -0.230
C 0.684 -0.259 0.208
C -0.769 -0.197 0.087
C -1.411 1.095 -0.332
Cl -4.698 -0.871 0.308
N -1.573 -1.177 0.334
S -1.151 -2.747 0.765
H 3.487 0.745 -1.037
H 3.320 -0.244 0.421
H 3.327 1.521 0.525
H 1.096 1.569 -0.734
H 1.116 -1.113 0.714
H -1.097 1.908 0.323
H -1.116 1.354 -1.349
H -2.492 1.003 -0.298
H -3.394 -1.013 0.304
H 0.170 -2.788 0.525

Bond lengths, start to saddle to product (Å; atoms in order): C4–Cl6 1.87, 2.92, 3.99; N7–H17 1.01, 1.02, 1.83; Cl6–H17 2.96, 2.55, 1.31